Calculated reaction path (electronic energies, gas phase; ±0.7 kcal/mol)

C=CC#CC#COC#N → C=CC1=C=C1[C]OC#N (ring closure (ring of 3))

Reactant (Å):
C -0.9 -2.2 2.4
C -0.8 -0.9 2.3
C -0.5 -0.2 1.1
C -0.2 0.4 0.1
C 0.1 1.1 -1.0
C 0.4 1.7 -2.0
O 0.7 2.3 -3.1
C 1.8 2.0 -3.8
N 2.7 1.8 -4.4
H -1.1 -2.7 3.4
H -0.6 -2.8 1.6
H -1.1 -0.3 3.2

Transition state (Å), 54.5 kcal/mol above it:
C -0.4 -1.5 1.1
C -0.6 -0.4 1.9
C -0.6 0.9 1.4
C -0.5 2.2 1.1
C -0.2 1.5 -0.2
C 0.1 1.1 -1.3
O 0.3 0.7 -2.5
C 1.5 0.3 -2.9
N 2.6 -0.1 -3.2
H -0.5 -2.5 1.6
H -0.2 -1.4 0.1
H -0.9 -0.5 2.9

Product (Å), at +52.8 kcal/mol:
C -0.4 -1.6 1.2
C -0.8 -0.4 1.8
C -0.6 0.9 1.2
C -0.6 2.2 1.1
C -0.1 1.3 -0.1
C 0.6 1.0 -1.1
O 0.4 0.7 -2.3
C 1.4 0.4 -3.1
N 2.3 0.1 -3.8
H -0.5 -2.5 1.7
H 0.0 -1.5 0.2
H -1.2 -0.4 2.8

Bond lengths, start to saddle to product (Å; atoms in order): C3–C5 2.58, 1.72, 1.46


C=CC(C)(CC)OC(=O)S → C=CC(C)(CC)OC(O)=S ([1,3] hydrogen shift)

Reactant (Å):
C -2.4 -0.2 1.1
C -1.3 -0.7 0.8
C -0.1 -0.1 0.3
C -0.2 1.5 0.2
C 0.3 -0.7 -1.1
C -0.8 -0.4 -2.2
O 1.0 -0.5 1.2
C 2.2 -0.0 1.1
O 2.7 0.7 0.2
S 3.2 -0.7 2.4
H -3.2 -0.8 1.6
H -2.6 0.9 1.0
H -1.1 -1.8 1.0
H -1.1 1.7 -0.4
H 0.7 1.9 -0.2
H -0.3 1.8 1.2
H 1.2 -0.3 -1.4
H 0.4 -1.7 -1.0
H -0.9 0.7 -2.4
H -0.5 -0.9 -3.1
H -1.8 -0.7 -1.8
H 4.3 -0.2 1.9

Transition state (Å), 34.4 kcal/mol above it:
C -2.5 -0.1 1.0
C -1.3 -0.7 0.8
C -0.1 -0.1 0.3
C -0.1 1.4 0.3
C 0.3 -0.7 -1.0
C -0.7 -0.4 -2.2
O 0.9 -0.6 1.3
C 2.2 -0.2 1.3
O 2.7 0.5 0.4
S 3.3 -0.8 2.4
H -3.4 -0.6 1.4
H -2.6 1.0 0.9
H -1.3 -1.8 0.9
H -0.9 1.8 -0.3
H 0.8 1.8 -0.1
H -0.3 1.8 1.3
H 1.3 -0.3 -1.3
H 0.4 -1.8 -0.9
H -0.7 0.7 -2.4
H -0.3 -0.9 -3.1
H -1.7 -0.8 -1.9
H 3.7 0.2 1.2

Product (Å), at +10.2 kcal/mol:
C -2.5 -0.1 1.0
C -1.3 -0.7 0.8
C -0.0 -0.1 0.3
C -0.1 1.4 0.3
C 0.4 -0.7 -1.0
C -0.6 -0.4 -2.1
O 0.9 -0.6 1.4
C 2.2 -0.3 1.4
O 2.6 0.5 0.4
S 3.2 -0.9 2.6
H -3.3 -0.6 1.4
H -2.6 1.0 0.9
H -1.3 -1.8 1.0
H -0.9 1.8 -0.3
H 0.8 1.8 -0.1
H -0.3 1.8 1.3
H 1.3 -0.3 -1.3
H 0.4 -1.8 -0.9
H -0.7 0.7 -2.3
H -0.3 -0.9 -3.1
H -1.6 -0.8 -1.9
H 3.6 0.6 0.6

Bond lengths, start to saddle to product (Å; atoms in order): S10–H22 1.34, 1.65, 2.51; O9–H22 2.56, 1.31, 0.97